[1,3] shift of a group, calculated reaction energy (gas phase, electronic energies)

(reaction energy; kJ/mol)
CNC1CC1=O | C=C1OC1NC | -2 ± 2
C=C=C(O)OP[SiH3] | C=C(P[SiH3])C(=O)O | -190 ± 2
C/C=C1\CC2=NC1CO2 | C=C1OCC2/C(=C/C)N12 | -153 ± 3
CN(BO)CS | C=[N+](C)[BH-](O)S | 59 ± 2
CN(C)/C=C\CO | C=CC(O)N(C)C | -14 ± 2
CC1(C=O)CC1 | CC1=COCC1 | -13 ± 1